Computed reactions, easiest found (gas phase, no zero-point energy; products apart; machine-learned potential, ±0.6 kcal/mol)

From N/C(O)=N\C1(Cl)CCC1
* NC(=O)NC1(Cl)CCC1, ΔE -12.3 kcal/mol   barrier 31.5 kcal/mol  ([1,3] hydrogen shift)
* N.O=C=NC1(Cl)CCC1, ΔE 11.1 kcal/mol   barrier 46.1 kcal/mol  (loss of ammonia)
* CCC/C(Cl)=N/C(=N)O, ΔE -2.7 kcal/mol   barrier 52.6 kcal/mol